Isomers by computed energy, kJ/mol (gas phase, no zero-point energy; best shapes found)

isomer,energy
COC(=O)C(=S)C(C)CBr,0
COS/C(=C\CBr)C(C)=O,104 ± 3
COSC(=C=O)C(C)CBr,104 ± 3
COS[C@]1(C=O)[C@@H](Br)[C@H]1C,171 ± 3

---

isomer,energy
CC[C@@]1(Cl)[C@H]2CC=C[C@]21N=N,0
CC[C@]1(Cl)C2=NN[C@@H]1CC=C2,58 ± 3
CC[C@]1(Cl)[C-]2C=CC[C@H]1N=[NH+]2,91 ± 3
CC[C@]1(Cl)C2=CC=C[C@H]1NN2,110 ± 3
CC[C@]1(Cl)C2=C=CC[C@H]1NN2,152 ± 3

---

isomer,energy
[SiH3]C1=CCCC1,0
CCC=C=C[SiH3],107 ± 2
C#CC([SiH3])CC,127 ± 2
C=C1[SiH2]C1CC,148 ± 2

---

isomer,energy
C=CN=C(Cl)Cl,0
ClC1=NCC1Cl,23 ± 2
C=NC=C(Cl)Cl,33 ± 2
ClC1(Cl)C2CN21,137 ± 2
ClC1=CCN1Cl,158 ± 2

---

isomer,energy
CC(=O)/C=C(\[O-])CCN,0
CC(=O)C[C@]1([O-])C[C@H]1N,162 ± 3
[CH2-]CC(=O)C(N)C(C)=O,221 ± 3

---

isomer,energy
N=C/C(=C\O)CO,0
N=CC(C=O)CO,17 ± 2
OCC1=CNC1O,118 ± 2

---

isomer,energy
CC(=N)CS/N=C(/F)CC=O,0
CC1(C)NC(F)(N=S)C=CO1,62 ± 9
C=C(C)NC(F)(CC=O)N=S,103 ± 9
C=COS/N=C(/F)NC(=C)C,104 ± 9
C=C(C)N/C(CC=O)=[N+](\F)[S-],226 ± 9

---

isomer,energy
CCCC(C)(C=O)CC,0
CCCC(C)CCC=O,8 ± 2
C=C(O)C(C)(C)CCC,19 ± 2
CCC[C@]1(C)CC[C@H]1O,49 ± 2

---

isomer,energy
C=CC(=O)CN=C,0
C=C/C(O)=C\N=C,12 ± 2
C=CC1(O)C=NC1,70 ± 2
C=C[C@]12CN[C@H]1O2,123 ± 2
C[C@H]1[C@H]2N=C[C@@]12O,150 ± 2

---

isomer,energy
C[C@H]1C[C@@H](O)CC(=O)[C@@H]1O,0
CC(=O)[C@H](O)[C@@H](C)CC=O,39 ± 2
C=C1O[C@H](O)C[C@H](C)[C@H]1O,78 ± 2
CC(=O)[C@H](O)[C@@H](C)/C=C\O,81 ± 2
C=C(OC=O)C(O)C(C)C,84 ± 2
C=C(O)[C@H](O)[C@@H](C)CC=O,101 ± 2
C=C(C=O)OC(O)CCC,113 ± 2
C=CO[C@H](O)C[C@H](C)C=O,126 ± 2
C=CCC(O)O/C(C)=C\O,153 ± 2